Isomers, calculated energies in kcal/mol (gas phase, electronic energies; best shapes found; from a machine-learned potential)

| isomer | energy |
|---|---|
| C=CC1=CCC(=C)C(=O)C1 | 0 |
| CC1=CC[C@@]23C=CO[C@@]12C3 | 18 ± 1 |
| C=C1CC[C@@]23C=CO[C@@]12C3 | 20 ± 1 |
| C[C@@H]1C=C[C@@]23C=CO[C@@]12C3 | 21 ± 1 |
| CC1=C2CC(=CC1)C=CO2 | 51 ± 1 |
| CC1=C2OCC=C3[C@@H]2[C@H]3C1 | 59 ± 1 |

---

| isomer | energy |
|---|---|
| OCCNCN=C(O)O | 0 |
| OC(O)N1CNCCO1 | 41 ± 1 |
| C=CNCN(O)C(O)O | 49 ± 1 |
| C=NCCONC(O)O | 56 ± 1 |

---

| isomer | energy |
|---|---|
| C=C(CO)C(S)C(C)=O | 0 |
| CC(=O)[C@@H](S)[C@]1(C)CO1 | 6 ± 1 |
| C/C(O)=C(\S)C1(C)CO1 | 11 ± 1 |
| C[C@@]1([C@@H]2S[C@@]2(C)O)CO1 | 15 ± 1 |
| C=C(O)[C@@H](S)[C@]1(C)CO1 | 19 ± 1 |

---

| isomer | energy |
|---|---|
| CC1=C(O)C(=O)SC1 | 0 |
| CC1CSC(=O)C1=O | 7 ± 1 |
| C=C(C)C(=O)C(=O)S | 22 ± 1 |
| C/C=C/SC(=O)C=O | 29 ± 1 |
| C=CCSC(=O)C=O | 34 ± 1 |
| CC(C=S)C(=O)C=O | 36 ± 1 |
| CC1C=[S+]C([O-])=C1O | 51 ± 2 |
| CC(C=S)C(O)=C=O | 52 ± 1 |

---

| isomer | energy |
|---|---|
| NC(C=C=O)CO | 0 |
| NC(C#CO)CO | 28 ± 1 |
| [NH3+]C(C#C[O-])CO | 36 ± 1 |
| OCC1[C-]=C(O)[NH2+]1 | 72 ± 1 |

---

| isomer | energy |
|---|---|
| C=C(NC)C(C)C(=O)CCC | 0 |
| CC/C=C(/O)C(C)/C(C)=N/C | 8 ± 1 |
| C=C(NC)C(C)/C(O)=C\CC | 13 ± 1 |